Computed reactions, easiest found (electronic energies, gas phase; products apart; closed-shell steps only)

From NCCC1CC1
  C/C=C/CCN   barrier 70.5 ± 2.0 kcal/mol, ΔE = -8.3 ± 0.4 kcal/mol
  C=CC1CC1.N   barrier 73.5 ± 0.4 kcal/mol, ΔE = 13.4 ± 0.4 kcal/mol
  CC/C=C\CN   barrier 79.3 ± 2.0 kcal/mol, ΔE = -5.7 ± 0.4 kcal/mol

* * *

From CC(N)N(C)C
  CC=N.CNC   barrier 53.4 ± 0.4 kcal/mol, ΔE = 17.1 ± 0.4 kcal/mol
  C=CN(C)C.N   barrier 66.5 ± 0.4 kcal/mol, ΔE = 13.6 ± 0.4 kcal/mol
  C=CN.CNC   barrier 67.8 ± 0.4 kcal/mol, ΔE = 20.1 ± 0.4 kcal/mol
  C.CN(C)C=N   barrier 85.2 ± 2.0 kcal/mol, ΔE = 5.3 ± 0.4 kcal/mol

* * *

From NC(CC=O)c1ccc(F)cc1
  C=CO.N=Cc1ccc(F)cc1   barrier 41.4 ± 0.8 kcal/mol, ΔE = 25.9 ± 0.8 kcal/mol
  NC(/C=C\O)c1ccc(F)cc1   barrier 48.5 ± 0.8 kcal/mol, ΔE = 5.2 ± 0.8 kcal/mol
  O=CC[C@@H]1N[C@]12C=CC(F)=CC2   barrier 90.1 ± 2.2 kcal/mol, ΔE = 44.4 ± 0.8 kcal/mol
  N[C@@H]1CC(=O)[C@@H]2C=C1CC=C2F   barrier 92.5 ± 0.8 kcal/mol, ΔE = 62.3 ± 0.8 kcal/mol
  Fc1ccccc1.N=CCC=O   barrier 105.3 ± 0.8 kcal/mol, ΔE = 22.5 ± 0.8 kcal/mol

* * *

From C#CCCC(N)N(C)C
  C#CCCC=N.CNC   barrier 51.2 ± 0.6 kcal/mol, ΔE = 16.6 ± 0.6 kcal/mol
  C=C=CCC(N)N(C)C   barrier 83.0 ± 2.1 kcal/mol, ΔE = -1.4 ± 0.6 kcal/mol

* * *

From NCCC(F)F
  C=CC(F)F.N   barrier 62.8 ± 0.4 kcal/mol, ΔE = 17.7 ± 0.4 kcal/mol
  F.NC/C=C/F   barrier 69.5 ± 0.4 kcal/mol, ΔE = 23.1 ± 0.4 kcal/mol
  F.NC/C=C\F   barrier 70.0 ± 0.4 kcal/mol, ΔE = 22.9 ± 0.4 kcal/mol
  F.FC1CCN1   barrier 81.8 ± 0.5 kcal/mol, ΔE = 23.7 ± 0.4 kcal/mol
  C=N.CC(F)F   barrier 87.2 ± 2.0 kcal/mol, ΔE = 21.2 ± 0.4 kcal/mol
  NCC(F)CF   barrier 102.6 ± 0.4 kcal/mol, ΔE = 8.6 ± 0.4 kcal/mol
  N=CCC(F)F.[H][H]   barrier 109.5 ± 0.5 kcal/mol, ΔE = 31.3 ± 0.4 kcal/mol

* * *

From C[Si](C)(C)C(N)COC(F)(F)F
  C=CN.C[Si](C)(C)OC(F)(F)F   barrier 47.4 ± 0.8 kcal/mol, ΔE = -18.3 ± 0.8 kcal/mol
  C[Si](C)(C)/C=C/OC(F)(F)F.N   barrier 67.6 ± 0.8 kcal/mol, ΔE = 11.2 ± 0.8 kcal/mol
  C.C[Si](C)=C(N)COC(F)(F)F   barrier 93.4 ± 0.8 kcal/mol, ΔE = 48.1 ± 0.8 kcal/mol
  C[Si](C)(C)C1(N)CO1.FC(F)F   barrier 99.9 ± 0.9 kcal/mol, ΔE = 33.2 ± 0.8 kcal/mol
  COC(F)(F)F.C[Si](C)(C)C=N   barrier 108.3 ± 0.8 kcal/mol, ΔE = 23.9 ± 0.8 kcal/mol

* * *

From CC(N)c1ccco1
  C/C(N)=C/C=C\C=O   barrier 79.1 ± 0.6 kcal/mol, ΔE = 8.1 ± 0.6 kcal/mol
  C[C@@H]1N[C@]12CC=CO2   barrier 84.2 ± 0.6 kcal/mol, ΔE = 26.4 ± 0.6 kcal/mol
  CC=N.c1ccoc1   barrier 87.3 ± 0.6 kcal/mol, ΔE = 21.7 ± 0.6 kcal/mol
  C=C=CC(=O)C(C)N   barrier 92.2 ± 0.6 kcal/mol, ΔE = 25.3 ± 0.6 kcal/mol
  C[C@@H]1N[C@@H]2CC=C1O2   barrier 117.6 ± 0.6 kcal/mol, ΔE = 62.6 ± 0.6 kcal/mol

* * *

From CC(N)CCO
  C/C=C/CO.N   barrier 66.9 ± 0.4 kcal/mol, ΔE = 15.6 ± 0.4 kcal/mol
  C/C=C\CO.N   barrier 70.4 ± 0.4 kcal/mol, ΔE = 17.2 ± 0.4 kcal/mol
  C=CC(C)N.O   barrier 72.8 ± 0.4 kcal/mol, ΔE = 12.5 ± 0.4 kcal/mol
  CC1CCN1.O   barrier 89.6 ± 2.1 kcal/mol, ΔE = 20.9 ± 0.4 kcal/mol
  C=O.CC(C)N   barrier 93.6 ± 0.4 kcal/mol, ΔE = 18.6 ± 0.4 kcal/mol
  CC=N.CCO   barrier 103.6 ± 0.5 kcal/mol, ΔE = 18.4 ± 0.4 kcal/mol
  NCCCCO   barrier 117.7 ± 0.4 kcal/mol, ΔE = 3.6 ± 0.4 kcal/mol